Ring opening, calculated reaction energy and barrier (electronic energies, gas phase)

(reaction energy, barrier; kcal/mol)
- CC1=C/C(=C/Cl)C1 → C=C(C)C=C=CCl: +5.9 ± 0.5, 42.8 ± 0.5
- NSCC1=CCO1 → C=CC(=O)CSN: -27.3 ± 0.5, 27.1 ± 0.5
- N=C(O)/C(N)=C1\CS1 → C=C([S-])C(=[NH2+])C(=N)O: +6.0 ± 0.6, 24.0 ± 2.1
- CNC1(CP)CC1=N → C=C([NH-])/C(CP)=[NH+]/C: -2.0 ± 0.6, 15.5 ± 0.6
- O=C=C(NO)C1C=CO1 → O=C=C(/C=C/C=O)NO: -29.1 ± 0.6, 15.1 ± 0.6
- CN1SS1 → CN=S=S: -16.2 ± 0.3, 23.6 ± 2.0
- CC(Br)C1(N)NN1 → CC(Br)/C(N)=[NH+]\[NH-]: +11.4 ± 0.5, 36.1 ± 0.5
- C=C1C(C(O)SC)=NC1(O)O → C=C=C(N=C(O)O)C(O)SC: -2.3 ± 0.8, 41.5 ± 0.8
- N=NC1=C2C(S)=CC2C=N1 → N=NC1=C=C(S)C=CC=N1: -3.1 ± 0.7, 36.3 ± 0.7
- N#CN1NN=C1N → N#C[N-]NN=C=[NH2+]: +25.4 ± 0.5, 32.6 ± 0.6
- C[C@H]1N[C@@H]1Cl → C/C=[NH+]/[CH-]Cl: +24.3 ± 0.3, 42.6 ± 0.3
- NCC1=CN2COC2=C1Br → C=[N+]1C=C(CN)C(Br)=C1[O-]: -15.6 ± 0.7, 43.7 ± 0.7
- CC1=C(N=C=O)C(CCl)O1 → CC(=O)/C(=C/CCl)N=C=O: -28.4 ± 0.7, 29.2 ± 0.7